Isomers, calculated energies in kcal/mol (gas phase, no zero-point energy; best shapes found; ±0.5 kcal/mol)

CC/C(B=O)=C/O < O=CC1BOCC1 < C#CCCOBO < C=C/C(BO)=C/O < O/C=C1\BOCC1 < O/C=C1\[BH2-][O+]=CC1
0.0, 7.5, 7.7, 12.8, 13.1, 52.5

---

C=C1COC(=O)CC1=C < C=C1C=C(O)OCC1=C < C=C(C=O)C(=C)CC=O < C#CC(=C)COC(C)=O < C=C(C=C=O)C(=C)CO < C=C(CC(=O)O)C1=CC1 < C#CC(=C)COC(=C)O
0.0, 13.1, 19.1, 26.3, 28.2, 33.9, 52.3

---

NC(O)(O)COC(=O)O < NC(=O)COC(O)(O)O < NC1(O)COC(O)(O)O1 < N=C(O)COC(O)(O)O
0.0, 2.0, 10.4, 13.7

---

CCC(C)=C=S < CC#CSCC < C=C[C]SCC
0.0, 12.3, 44.5